Computed reactions, easiest found (gas phase, electronic energies; relative to separate molecules; products apart, ions in contact; ±3 kJ/mol)

From N/C=C(/O)CN.N/C=C\Cl

| product | reaction energy (kJ/mol) | barrier (kJ/mol) |
|---|---|---|
| N/C=C(\O)[C@H](N)[C@H](N)CCl | -106 | 150 |
| N/C=C(\CN)OC(N)CCl | -53 | 163 |

* * *

From CC/N=C(/C)C(N)F

| product | reaction energy (kJ/mol) | barrier (kJ/mol) |
|---|---|---|
| CC/N=C(/C)C=N.F | 58 | 191 |
| C/C=N/C(C)=C/N.F | 51 | 215 |
| C/C=N\C(C)=C\F.N | 91 | 283 |
| CCN[C@]1(C)N[C@H]1F | 77 | 343 |
| C=C=NCC.NCF | 131 | 453 |

* * *

From CNCC(=N)F.[O-]C1=CC[S+]=C1

| product | reaction energy (kJ/mol) | barrier (kJ/mol) |
|---|---|---|
| CN/C=C(/F)NC1SCCC1=O | -164 | 77 |

* * *

From CC1=C(Br)PC1.N=C=C(N)N

| product | reaction energy (kJ/mol) | barrier (kJ/mol) |
|---|---|---|
| CC1=C(C(=N)C(N)=[NH2+])PC1.[Br-] | -163 | 97 |
| C[C@]1(NC(N)=C=N)CP[C@@H]1Br | -79 | 185 |